Computed reactions, easiest found (gas phase, electronic energies; relative to the pair in contact; products in contact; closed-shell steps only; from a machine-learned potential)

Start: C=CCC1CN1.C=[O+]C
1. C=CCC(COC)[NH+]=C; Ea = 36 ± 3 kJ/mol   ΔE -260 ± 3 kJ/mol

---

Start: C=CC1CN1.C=[O+]C
1. C=CC1C[NH2+]1.[CH]OC; Ea = 44 ± 2 kJ/mol   ΔE 42 ± 2 kJ/mol
2. C=C/C=[NH+]\CCOC; Ea = 274 ± 9 kJ/mol   ΔE -256 ± 2 kJ/mol

---

Start: C=[O+]C.c1cc(C2CN2)ccn1
1. C=O.C[n+]1ccc(C2CN2)cc1; Ea = 5 ± 4 kJ/mol   ΔE -197 ± 4 kJ/mol

---

Start: C=C(C)C1CN1.C=[O+]C
1. C=C(C)/C=[NH+]\CCOC; Ea = 32 ± 3 kJ/mol   ΔE -302 ± 3 kJ/mol

---

Start: C1CN1.O=N[O-]
1. [NH-]CCON=O; Ea = 279 ± 9 kJ/mol   ΔE 150 ± 2 kJ/mol
2. C=C.[NH-]ON=O; Ea = 321 ± 2 kJ/mol   ΔE 269 ± 2 kJ/mol

---

Start: O=N[O-].c1csc(C2CN2)c1
1. [NH-]C(CON=O)c1cccs1; Ea = 269 ± 3 kJ/mol   ΔE 141 ± 3 kJ/mol

---

Start: CC(=O)C1CN1.O=[N+]=O
1. C=[NH+]/C=C(\C)O[N+](=O)[O-]; Ea = 96 ± 3 kJ/mol   ΔE -80 ± 3 kJ/mol

---

Start: NCC1CN1.O=[N+]=O
1. NCC1C=[NH+]1.O=[NH+][O-]; Ea = 39 ± 9 kJ/mol   ΔE -123 ± 9 kJ/mol